Easiest reactions found, calculated (gas phase, electronic energies; relative to separate molecules; products apart, ions in contact; closed-shell steps only)

reaction, barrier, reaction energy (kcal/mol)
CS/N=C(\O)CC(C)=N>>C=C(C)N.CSN=C=O,41 ± 1,13 ± 1
CS/N=C(\O)CC(C)=N>>C=C(O)NSC.C=C=N,66 ± 1,46 ± 1
CS/N=C(\O)CC(C)=N>>C=C(N)C/C(O)=N/SC,69 ± 1,2 ± 1
CS/N=C(\O)CC(C)=N>>CSN=C=CC(C)=N.O,78 ± 1,30 ± 1
CS/N=C(\O)CC(C)=N>>CC#N.CS/N=C(/C)O,94 ± 1,4 ± 1
CC(=O)CBr.[CH2-][S+](C)C>>C/C([O-])=C/Br.C[S+](C)C,8 ± 1,-10 ± 1
CC(=O)CBr.[CH2-][S+](C)C>>CC(=O)CC[S+](C)C.[Br-],37 ± 1,-49 ± 1
CC(=O)CBr.[CH2-][S+](C)C>>[CH2-][S+](C)OC(C)(C)CBr,42 ± 1,-18 ± 1
NC/C=C1/COC=C=N1>>C1=C2COC=C([N-]2)[NH2+]C1,29 ± 1,29 ± 1
NC/C=C1/COC=C=N1>>N#CC1OC/C1=C/CN,37 ± 2,-39 ± 1
NC/C=C1/COC=C=N1>>C#CN=C=CCN.C=O,48 ± 1,17 ± 1
NC/C=C1/COC=C=N1>>N/C=C/C1=NC=COC1,50 ± 1,-56 ± 1
C/N=C/N(C)CSC>>CN(C)/C=[N+](/C)C[S-],77 ± 1,24 ± 1
C/N=C/N(C)CSC>>CNCSC.[C-]#[N+]C,84 ± 1,28 ± 1
C=C1CN=CC1(N)ON>>CC1=C(N)C=NC1.N=O,36 ± 1,18 ± 1
C=C1CN=CC1(N)ON>>C=C1CN=CC1=N.NO,52 ± 1,12 ± 1
C=C1CN=CC1(N)ON>>C=C1C=NC=C1N.NO,55 ± 1,13 ± 1
C=C1CN=CC1(N)ON>>C=C1C=NC=C1ON.N,64 ± 1,15 ± 1
C=C1CN=CC1(N)ON>>C[C@@]12CN=C[C@]1(ON)N2,73 ± 1,9 ± 1
CC1=NN1SC#N>>CC1(SC#N)N=N1,29 ± 1,-20 ± 1
CC1=NN1SC#N>>CC1=NN1N=C=S,35 ± 2,11 ± 1
CC1=NN1SC#N>>CN(C#N)SC#N,39 ± 2,-38 ± 1
CC1=NN1SC#N>>C=C1N=N1.N#CS,44 ± 1,20 ± 1
C[C@@](O)(N=N)[C@H]1CO[C@@H]1O>>C[C@@](O)(N=N)[C@H](C=O)CO,46 ± 1,-8 ± 1
C[C@@](O)(N=N)[C@H]1CO[C@@H]1O>>C=O.CC(O)(/C=C/O)N=N,64 ± 1,17 ± 1
C[C@@](O)(N=N)[C@H]1CO[C@@H]1O>>C=C(O)[C@H]1CO[C@@H]1O.N=N,66 ± 1,29 ± 1
CSCS[C@@H]1CCC[C@@H](O)S1>>CSCSC(S)CCCC=O,52 ± 1,12 ± 1
CSCS[C@@H]1CCC[C@@H](O)S1>>CSCSC(O)CCCC=S,70 ± 1,21 ± 1
CSCS[C@@H]1CCC[C@@H](O)S1>>C[S+](C[S-])C1CCCC(O)S1,75 ± 1,39 ± 1
CSCS[C@@H]1CCC[C@@H](O)S1>>CSCS[C@@H]1C[C@@H]2C[C@@H]2S1.O,100 ± 2,24 ± 1
CN1NC=C1CON>>C/N=C(/C=N)CON,25 ± 1,-36 ± 1
CN1NC=C1CON>>C/N=C(\C=N)CON,36 ± 1,-33 ± 1
NOC1COC(=O)C1=O>>NOC1=C(O)C(=O)OC1,49 ± 1,-6 ± 1
NOC1COC(=O)C1=O>>O=C1[C@@H]2CO[C@@]1(O)NO2,64 ± 1,17 ± 1
NOC1COC(=O)C1=O>>NOC(C=O)C(=O)C=O,74 ± 1,18 ± 1
C[C@@H]1C[C@H](O)NC[C@@H]1Br>>C[C@H](CC=O)[C@@H](Br)CN,46 ± 1,13 ± 1
C[C@@H]1C[C@H](O)NC[C@@H]1Br>>C[C@@H]1CC=NC[C@@H]1Br.O,53 ± 1,13 ± 1
C[C@@H]1C[C@H](O)NC[C@@H]1Br>>C=N[C@@H](O)C[C@@H](C)CBr,115 ± 1,20 ± 1
BC/C=C(/C)F.CNCSCN>>BCCC(C)(F)N(C)CSCN,89 ± 1,-18 ± 1